Easiest reactions found, calculated (gas phase, no zero-point energy; closed-shell steps only; ±0.7 kcal/mol)

**CC[C@@H]1OC/C(=C\N)[C@H]1C**
- C=C(C=N)[C@@H](C)[C@@H](O)CC: barrier 60.8 kcal/mol; ΔE 8.5 kcal/mol
- C=C(CN)C(C)C(=O)CC: barrier 66.0 kcal/mol; ΔE -1.1 kcal/mol